Lowest calculated barriers found (electronic energies, gas phase; relative to separate molecules; products apart, ions in contact; closed-shell steps only)

From C=C(N)CSCCC

| product | barrier (kcal/mol) | reaction energy (kcal/mol) |
|---|---|---|
| C=C(C)N.CCC=S | 41.1 ± 0.6 | +20.5 ± 0.6 |
| CCCSCC(C)=N | 66.2 ± 0.6 | -3.5 ± 0.6 |
| C=C(N)CS.C=CC | 76.1 ± 0.6 | +22.5 ± 0.6 |
| [CH-]=C([NH3+])CSCCC | 77.9 ± 0.6 | +70.0 ± 0.6 |
| C=C([NH3+])[CH-]SCCC | 78.3 ± 0.6 | +50.4 ± 0.6 |
| C=C(N)CCC.C=S | 94.6 ± 2.1 | +27.0 ± 0.6 |

---

From CC(N)C(O)=C=C(N)P

| product | barrier (kcal/mol) | reaction energy (kcal/mol) |
|---|---|---|
| CC(N)C#CC(=N)P.O | 47.5 ± 0.6 | +14.3 ± 0.7 |
| CC=N.NC(P)C#CO | 64.8 ± 0.6 | +37.3 ± 0.6 |
| C=CC(O)=C=C(N)P.N | 73.2 ± 0.6 | +15.3 ± 0.6 |

---

From CC/N=N\CN(C)CC

| product | barrier (kcal/mol) | reaction energy (kcal/mol) |
|---|---|---|
| CCCN(C)CC.N#N | 41.2 ± 2.1 | -60.0 ± 0.7 |
| C=NCC.C=NNCC | 54.5 ± 0.8 | +8.8 ± 0.6 |
| C=C.CC/N=N\CNC | 71.8 ± 0.6 | +21.5 ± 0.6 |

---

From FC(=S)/N=C\Cl.OC1OC=C1F

| product | barrier (kcal/mol) | reaction energy (kcal/mol) |
|---|---|---|
| FC1=CO[C@@H]1O[C@@H](Cl)/N=C(/F)S | 15.9 ± 0.8 | -10.5 ± 0.8 |
| O[C@@H]1O[C@@H]2[C@H](Cl)N=C(F)S[C@]12F | 25.9 ± 2.2 | -52.1 ± 0.8 |

---

From NC(N)N1CS1.O=C(F)C1=CON1

| product | barrier (kcal/mol) | reaction energy (kcal/mol) |
|---|---|---|
| F.NC(NC(=O)C1=CON1)N1CS1 | 23.2 ± 0.9 | -10.3 ± 0.9 |

---

From C/C=C(\C)C(C)(C)C=N

| product | barrier (kcal/mol) | reaction energy (kcal/mol) |
|---|---|---|
| C=C[C@@]1(C)[C@@H](N)C1(C)C | 57.1 ± 0.6 | +11.9 ± 0.6 |
| CC1=C(C)[C@@H](C)N[C@H]1C | 71.5 ± 0.6 | -12.3 ± 0.6 |
| C[C@@H]1N=CC(C)(C)[C@H]1C | 85.2 ± 0.6 | -17.0 ± 0.7 |

---

From C/N=C(\F)N1CCO1

| product | barrier (kcal/mol) | reaction energy (kcal/mol) |
|---|---|---|
| CN1OCCN=C1F | 29.7 ± 2.1 | -22.6 ± 0.6 |
| C=N/C(F)=N/C.C=O | 29.9 ± 2.1 | -23.5 ± 0.6 |

---

From C/C=C/O.[CH2-][S+](C)C

| product | barrier (kcal/mol) | reaction energy (kcal/mol) |
|---|---|---|
| C/C=C/[O-].C[S+](C)C | -3.2 ± 0.6 | -7.0 ± 0.6 |

---

From B/C(C#C)=N\C=C\OC

| product | barrier (kcal/mol) | reaction energy (kcal/mol) |
|---|---|---|
| C#C[C@@H]1B[C@H](OC)C=N1 | 13.3 ± 0.6 | -11.8 ± 0.6 |
| C=C1B/C1=N\C=C\OC | 62.9 ± 2.1 | +6.1 ± 0.6 |

---

From O=C(F)C(=O)F.O=C1COON1

| product | barrier (kcal/mol) | reaction energy (kcal/mol) |
|---|---|---|
| O=C(F)C(O)(F)OC1=NOOC1 | 14.9 ± 0.8 | -4.3 ± 0.8 |

---

From CCS[Si](F)(/C=C(\C)N)NC

| product | barrier (kcal/mol) | reaction energy (kcal/mol) |
|---|---|---|
| CCS[Si](F)(CC(C)=N)NC | 61.3 ± 0.8 | -0.6 ± 0.8 |
| [CH2-]/C([NH3+])=C\[Si](F)(NC)SCC | 78.0 ± 0.8 | +55.5 ± 0.8 |
| CCS[Si@@]1(F)[C@@H]([C@H](C)N)N1C | 94.6 ± 0.8 | +41.3 ± 0.8 |

---

From N=CC(=C=CF)C(F)C=S

| product | barrier (kcal/mol) | reaction energy (kcal/mol) |
|---|---|---|
| F/C=C1\S[C@@H]2NC=C1[C@@H]2F | 32.7 ± 0.7 | +7.2 ± 0.7 |
| NC1SC=C(F)C1=C=CF | 35.0 ± 0.7 | -16.1 ± 0.7 |
| N/C=C(\C#CF)C(F)C=S | 48.2 ± 0.8 | +9.2 ± 0.7 |